Lowest calculated barriers found (gas phase, no zero-point energy; reactants and products apart; machine-learned potential, ±0.7 kcal/mol)

Reactant: CSC(=O)CCCO.O
Product: CS.O=C(O)CCCO
Reaction energy: -1.8 kcal/mol
Barrier: 44.4 kcal/mol

Reactant: CSC(=O)CCCO.O
Product: CSC(O)(O)CCCO
Reaction energy: 4.3 kcal/mol
Barrier: 47.0 kcal/mol

Reactant: CSC(=O)CCCO.O
Product: CCCO.CSC(=O)O
Reaction energy: -1.9 kcal/mol
Barrier: 82.7 kcal/mol

Reactant: CSC(=O)CBr.OO
Product: CS(=O)C(=O)CBr.O
Reaction energy: -39.6 kcal/mol
Barrier: 32.2 kcal/mol

Reactant: C=P.CSC(=O)CC(F)F
Product: CPO/C(=C\C(F)F)SC
Reaction energy: -15.2 kcal/mol
Barrier: 25.8 kcal/mol

Reactant: C=P.CSC(=O)CC(F)F
Product: CSPCC(=O)CC(F)F
Reaction energy: -30.9 kcal/mol
Barrier: 29.6 kcal/mol

Reactant: C=P.CSC(=O)CC(F)F
Product: C=PC(O)(CC(F)F)SC
Reaction energy: -5.6 kcal/mol
Barrier: 46.6 kcal/mol

Reactant: C=P.CSC(=O)CC(F)F
Product: C=PSC.O=CCC(F)F
Reaction energy: -3.1 kcal/mol
Barrier: 47.6 kcal/mol

Reactant: C=P.CSC(=O)CC(F)F
Product: CPCSC(=O)CC(F)F
Reaction energy: -29.0 kcal/mol
Barrier: 68.5 kcal/mol

Reactant: CC(=O)N1OOC1=O.C[SiH2]C1CO1
Product: CON([SiH2]C1CO1)C(C)=O.O=C=O
Reaction energy: -97.5 kcal/mol
Barrier: 38.6 kcal/mol